Easiest reactions found, calculated (gas phase, electronic energies; reactants and products apart; closed-shell steps only)

Reactant: C/C=C(\F)C(S)SN(C)NC
Product: C/C=C(\F)C=S.CNN(C)S
Barrier: 185 ± 3 kJ/mol
Reaction energy: +83 ± 3 kJ/mol

Reactant: C/C=C(\F)C(S)SN(C)NC
Product: CC[C@]1(F)S[C@@H]1SN(C)NC
Barrier: 222 ± 3 kJ/mol
Reaction energy: -9 ± 3 kJ/mol

Reactant: C/C=C(\F)C(S)SN(C)NC
Product: CC=C=C(S)SN(C)NC.F
Barrier: 290 ± 3 kJ/mol
Reaction energy: +91 ± 3 kJ/mol

Reactant: C=C[C@](Cl)(CF)[C@@H]1CC[C@@H]1O
Product: FC[C@@]1(Cl)CCO[C@H]2CC[C@H]21
Barrier: 250 ± 3 kJ/mol
Reaction energy: -63 ± 3 kJ/mol

Reactant: C=C[C@](Cl)(CF)[C@@H]1CC[C@@H]1O
Product: C=CC(Cl)(CF)CCCC=O
Barrier: 335 ± 3 kJ/mol
Reaction energy: -51 ± 3 kJ/mol

Reactant: C=C[C@](Cl)(CF)[C@@H]1CC[C@@H]1O
Product: C=C[C@](Cl)(CF)[C@@H](C=O)CC
Barrier: 337 ± 3 kJ/mol
Reaction energy: -50 ± 3 kJ/mol

Reactant: C=CCN(C)[C@]1(N)O[C@H]1O
Product: C=CCN(C)C(N)(O)C=O
Barrier: 170 ± 3 kJ/mol
Reaction energy: -62 ± 3 kJ/mol

Reactant: C=CCN(C)[C@]1(N)O[C@H]1O
Product: C=CCNC.N=C1OC1O
Barrier: 212 ± 3 kJ/mol
Reaction energy: +111 ± 3 kJ/mol

Reactant: C=CCN(C)[C@]1(N)O[C@H]1O
Product: C=CC.C=N[C@]1(N)O[C@H]1O
Barrier: 244 ± 3 kJ/mol
Reaction energy: +48 ± 3 kJ/mol

Reactant: CN(N)[C@H]1[C@H]2C[C@]21C
Product: C=C(C)/C=C/N(C)N
Barrier: 178 ± 3 kJ/mol
Reaction energy: -128 ± 2 kJ/mol

Reactant: CN(N)[C@H]1[C@H]2C[C@]21C
Product: C=N[C@H]1[C@H]2C[C@@]12C.N
Barrier: 301 ± 2 kJ/mol
Reaction energy: -37 ± 2 kJ/mol

Reactant: CC(C)(C)CNCCN
Product: C=C(C)C.CNCCN
Barrier: 362 ± 9 kJ/mol
Reaction energy: +103 ± 3 kJ/mol

Reactant: CC(C)(C)CNCCN
Product: C=NCC(C)(C)C.CN
Barrier: 432 ± 3 kJ/mol
Reaction energy: +87 ± 3 kJ/mol

Reactant: CC(C)(C)CNCCN
Product: C=NCCN.CC(C)C
Barrier: 437 ± 3 kJ/mol
Reaction energy: +85 ± 3 kJ/mol

Reactant: CC(C)(C)CNCCN
Product: CC/N=C/C(C)(C)C.N
Barrier: 474 ± 9 kJ/mol
Reaction energy: +21 ± 3 kJ/mol

Reactant: C=C=C1OS1.Cn1nc(F)oc1=N
Product: C=C=C=O.Cn1c(=N)oc(F)[n+]1[S-]
Barrier: 23 ± 4 kJ/mol
Reaction energy: -26 ± 4 kJ/mol

Reactant: C=C=C1OS1.Cn1nc(F)oc1=N
Product: C#C[C@]1([C@@]2(N)OC(F)=NN2C)OS1
Barrier: 154 ± 4 kJ/mol
Reaction energy: -72 ± 4 kJ/mol

Reactant: C=C=C1OS1.Cn1nc(F)oc1=N
Product: C#C[C@]1(N2[C@@H](F)OC(=N)N2C)OS1
Barrier: 178 ± 4 kJ/mol
Reaction energy: -82 ± 4 kJ/mol

Reactant: C=N[C@]1(Br)C[C@@H](C)N1
Product: CC1C/C(=N/CBr)N1
Barrier: 81 ± 2 kJ/mol
Reaction energy: -51 ± 2 kJ/mol

Reactant: C=N[C@]1(Br)C[C@@H](C)N1
Product: Br.C=NC1=CC(C)N1
Barrier: 118 ± 2 kJ/mol
Reaction energy: +104 ± 3 kJ/mol

Reactant: C=N[C@]1(Br)C[C@@H](C)N1
Product: C=NC(=N)CC(C)Br
Barrier: 216 ± 2 kJ/mol
Reaction energy: -59 ± 2 kJ/mol

Reactant: O=COC12CC=C1NC2
Product: C=CC1=C(OC=O)CN1
Barrier: 116 ± 3 kJ/mol
Reaction energy: -137 ± 3 kJ/mol

Reactant: O=COC12CC=C1NC2
Product: O=COC1CC2=C1NC2
Barrier: 235 ± 3 kJ/mol
Reaction energy: +35 ± 3 kJ/mol

Reactant: O=COC12CC=C1NC2
Product: C1CC2=C1CN2.O=C=O
Barrier: 262 ± 3 kJ/mol
Reaction energy: -37 ± 3 kJ/mol

Reactant: O=COC12CC=C1NC2
Product: O[C@H]1O[C@@]23CN=C2[C@@H]1C3
Barrier: 307 ± 3 kJ/mol
Reaction energy: +92 ± 3 kJ/mol